Computed reactant, transition state and product (gas phase, no zero-point energy; from a machine-learned potential, ±3 kJ/mol)

CCC1C=C(N)SCC1 → C=C.CC/C=C/C(N)=S (retro-[4+2] cycloaddition)

Start (Å)
C 0.809 2.684 -0.443
C 0.707 1.663 0.682
C 0.550 0.231 0.182
C -0.751 0.024 -0.535
C -1.059 -1.176 -1.049
N -2.236 -1.487 -1.740
S 0.059 -2.510 -0.802
C 0.444 -2.230 0.957
C 0.670 -0.760 1.347
H 1.682 2.483 -1.066
H -0.069 2.652 -1.088
H 0.900 3.695 -0.051
H -0.142 1.903 1.330
H 1.601 1.724 1.308
H 1.372 0.014 -0.512
H -1.468 0.835 -0.599
H -2.207 -2.381 -2.203
H -2.545 -0.758 -2.361
H -0.365 -2.669 1.537
H 1.338 -2.827 1.128
H 1.654 -0.652 1.809
H -0.072 -0.480 2.099

Saddle point (Å), 180 kJ/mol above the start
C 1.010 2.697 -0.633
C 0.724 1.714 0.501
C 0.478 0.329 -0.028
C -0.736 0.025 -0.627
C -0.997 -1.240 -1.174
N -2.281 -1.532 -1.590
S 0.156 -2.455 -1.070
C 0.488 -2.212 1.361
C 0.578 -0.875 1.712
H 1.865 2.369 -1.225
H 0.154 2.773 -1.302
H 1.228 3.690 -0.241
H -0.146 2.048 1.069
H 1.569 1.701 1.190
H 1.338 -0.219 -0.397
H -1.574 0.701 -0.482
H -2.369 -2.355 -2.161
H -2.840 -0.752 -1.890
H -0.435 -2.753 1.494
H 1.380 -2.812 1.275
H 1.549 -0.473 1.968
H -0.269 -0.392 2.178

Product (Å), 89 kJ/mol from the start
C 1.139 2.594 -0.964
C 0.236 1.779 -0.040
C 0.022 0.400 -0.563
C -1.169 -0.131 -0.851
C -1.346 -1.496 -1.370
N -2.631 -1.827 -1.593
S -0.121 -2.566 -1.663
C 1.286 -1.656 1.868
C 1.395 -0.833 2.907
H 2.107 2.108 -1.084
H 0.691 2.696 -1.950
H 1.310 3.591 -0.560
H -0.724 2.280 0.091
H 0.704 1.706 0.946
H 0.900 -0.217 -0.733
H -2.071 0.456 -0.699
H -2.839 -2.743 -1.947
H -3.378 -1.182 -1.411
H 0.329 -1.900 1.428
H 2.154 -2.113 1.415
H 2.356 -0.592 3.338
H 0.525 -0.378 3.361

Changing bonds at start, saddle and product (Å; atoms numbered as listed): C3–C9 1.53, 2.12, 3.93; S7–C8 1.82, 2.47, 3.91